Computed reactions, easiest found (gas phase, no zero-point energy; reactants and products apart; closed-shell steps only; from a machine-learned potential)

reactant: COC1C2=CNN21.CS/C(F)=C/O
product: CO[C@@H]1N2N=C[C@@]12[C@@](F)(CO)SC
reaction energy: -61.4 ± 0.9 kcal/mol
barrier: 35.1 ± 1.2 kcal/mol

reactant: C[C@@H]1CCN(C)[C@H](N)[C@H]1N
product: CNCC[C@@H](C)[C@H](N)C=N
reaction energy: 20.3 ± 0.7 kcal/mol
barrier: 59.2 ± 0.7 kcal/mol

reactant: C[C@@H]1CCN(C)[C@H](N)[C@H]1N
product: CC1=CC(N)N(C)CC1.N
reaction energy: 15.3 ± 0.7 kcal/mol
barrier: 84.6 ± 0.7 kcal/mol

reactant: C[C@@H]1CCN(C)[C@H](N)[C@H]1N
product: C=C[C@@H](C)[C@H](N)[C@@H](N)NC
reaction energy: 20.0 ± 0.7 kcal/mol
barrier: 93.4 ± 2.1 kcal/mol

reactant: CON(C)C(N)O
product: CON(C)C=O.N
reaction energy: 2.6 ± 0.5 kcal/mol
barrier: 42.4 ± 0.5 kcal/mol

reactant: CON(C)C(N)O
product: CON(C)C=N.O
reaction energy: 11.2 ± 0.5 kcal/mol
barrier: 46.8 ± 0.5 kcal/mol

reactant: CON(C)C(N)O
product: C=NC(N)O.CO
reaction energy: -14.4 ± 0.5 kcal/mol
barrier: 59.6 ± 0.5 kcal/mol

reactant: CON(C)C(N)O
product: CNOC.NC=O
reaction energy: 4.4 ± 0.5 kcal/mol
barrier: 62.1 ± 0.6 kcal/mol

reactant: OC/C(Br)=C(\O)SS
product: C=C(Br)C(=O)SS.O
reaction energy: -2.6 ± 0.6 kcal/mol
barrier: 26.8 ± 0.6 kcal/mol

reactant: OC/C(Br)=C(\O)SS
product: OCC(Br)C(O)=S=S
reaction energy: -8.0 ± 0.6 kcal/mol
barrier: 35.1 ± 0.6 kcal/mol

reactant: OC/C(Br)=C(\O)SS
product: O=C=C(Br)CO.S=[SH2]
reaction energy: 49.2 ± 0.6 kcal/mol
barrier: 45.5 ± 0.6 kcal/mol

reactant: OC/C(Br)=C(\O)SS
product: O=C(SS)C(Br)CO
reaction energy: -15.1 ± 0.6 kcal/mol
barrier: 54.8 ± 0.6 kcal/mol

reactant: OC/C(Br)=C(\O)SS
product: O/C=C(\Br)C(O)=S.S
reaction energy: 1.5 ± 0.6 kcal/mol
barrier: 57.6 ± 0.6 kcal/mol